Computed reactant, transition state and product (gas phase, no zero-point energy; from a machine-learned potential, ±3 kJ/mol)

CC1=C(N)SC=C=C1 → C#C/C=C(/C)C(N)=S (ring opening)

Reactant (Å):
C -0.270 -1.526 -1.074
C -0.129 -0.485 0.002
C 0.268 0.782 -0.324
N 0.602 1.138 -1.623
S 0.480 2.093 0.826
C -0.554 1.507 2.110
C -0.592 0.178 2.240
C -0.205 -0.808 1.404
H 0.675 -1.705 -1.597
H -1.006 -1.230 -1.822
H -0.587 -2.472 -0.642
H 1.087 0.432 -2.153
H 0.998 2.056 -1.737
H -1.206 2.223 2.584
H 0.109 -1.785 1.753

Transition state (Å), 44 kJ/mol above it:
C 0.058 -1.515 -1.013
C -0.096 -0.431 0.022
C 0.213 0.916 -0.382
N 0.618 1.094 -1.657
S 0.119 2.296 0.578
C -0.542 1.379 2.365
C -0.719 0.107 2.376
C -0.514 -0.772 1.282
H 1.086 -1.588 -1.374
H -0.592 -1.348 -1.874
H -0.208 -2.476 -0.582
H 0.720 0.321 -2.288
H 0.854 2.019 -1.968
H -0.625 2.224 3.021
H -0.702 -1.832 1.438

Product (Å), at -38 kJ/mol:
C 0.064 -1.494 -1.010
C -0.039 -0.294 -0.105
C 0.312 1.030 -0.673
N 0.698 0.998 -1.968
S 0.256 2.463 0.139
C -0.851 1.037 3.249
C -0.633 0.423 2.230
C -0.444 -0.497 1.168
H 1.084 -1.634 -1.371
H -0.592 -1.398 -1.876
H -0.223 -2.398 -0.478
H 0.763 0.150 -2.498
H 0.954 1.869 -2.395
H -1.016 1.661 4.092
H -0.665 -1.522 1.440

Changing bonds at start, saddle and product (Å; atoms numbered as listed): S5–C6 1.75, 2.11, 3.60


CC(=O)/C=C\C(F)(F)F.[BH4-] → B.C/C([O-])=C/CC(F)(F)F (hydrogen transfer between molecules)

Reactant (Å):
C -0.855 1.359 -1.103
C -0.390 0.518 -0.180
C 0.864 0.698 0.616
O 1.113 1.745 1.179
C 1.736 -0.517 0.693
C -0.199 2.621 -1.559
F 1.134 2.572 -1.567
F -0.552 3.691 -0.832
F -0.578 2.894 -2.827
H -1.779 1.144 -1.620
H -0.917 -0.413 0.018
H 1.147 -1.363 1.062
H 2.061 -0.789 -0.312
H 2.594 -0.317 1.327
B -0.915 -2.839 0.893
H -0.745 -2.498 -0.283
H 0.134 -3.314 1.327
H -1.210 -1.841 1.558
H -1.815 -3.666 0.960

Transition state (Å), 62 kJ/mol above it:
C -0.037 0.128 -0.910
C 0.825 -0.530 -0.067
C 1.507 0.007 1.087
O 1.463 1.174 1.463
C 2.337 -0.996 1.874
C -0.070 1.627 -1.099
F 1.166 2.115 -1.324
F -0.592 2.321 -0.097
F -0.783 1.932 -2.199
H -0.335 -0.385 -1.811
H 0.923 -1.596 -0.227
H 1.670 -1.620 2.474
H 2.898 -1.655 1.212
H 3.014 -0.462 2.535
B -2.698 -0.505 -0.732
H -2.970 -0.175 -1.870
H -2.393 -1.681 -0.632
H -1.599 0.113 -0.435
H -3.497 -0.125 0.103

Product (Å), at 18 kJ/mol:
C -0.087 0.164 -0.905
C 0.932 -0.474 -0.030
C 0.813 -0.323 1.340
O -0.081 0.353 1.930
C 1.831 -1.037 2.221
C 0.313 1.481 -1.524
F 1.348 1.335 -2.382
F 0.676 2.410 -0.642
F -0.689 2.023 -2.259
H -0.387 -0.465 -1.746
H 1.686 -1.112 -0.467
H 1.301 -1.693 2.914
H 2.549 -1.622 1.645
H 2.366 -0.297 2.818
B -2.641 -0.347 -0.825
H -2.789 0.128 -1.907
H -2.363 -1.499 -0.724
H -0.950 0.406 -0.246
H -2.998 0.255 0.135

Bond lengths, start to saddle to product (Å; atoms in order): B15–H18 1.24, 1.30, 1.94; C1–H18 4.18, 1.63, 1.11